Easiest reactions found, calculated (electronic energies, gas phase; products apart; machine-learned potential, ±0.6 kcal/mol)

C=C=C(CO)C(C)(O)F

| product | barrier (kcal/mol) | reaction energy (kcal/mol) | kind |
|---|---|---|---|
| C=C=C(CO)C(C)=O.F | 38 | 6 | loss of hydrogen fluoride |
| CC#CCO.CC(=O)F | 43 | 7 |  |
| C=O.CC#CC(C)(O)F | 48 | 23 | loss of formaldehyde |
| C=C=C(CO)C(=C)O.F | 63 | 21 | loss of hydrogen fluoride |
| C=CC(F)(CO)C(C)=O | 63 | -13 |  |
| C#C/C(CO)=C(/C)O.F | 64 | 17 | loss of hydrogen fluoride |
| CC1=C(C(C)(O)F)CO1 | 81 | -2 |  |

C=C=C(Br)/C(C)=C(\O)Br

| product | barrier (kcal/mol) | reaction energy (kcal/mol) | kind |
|---|---|---|---|
| C=C/C(Br)=C(/C)C(=O)Br | 14 | -31 | [1,5] hydrogen shift |
| Br.C=C=C=C(C)C(=O)Br | 23 | 5 | loss of hydrogen bromide |
| CC1=C(Br)C1(C)C(=O)Br | 34 | -5 |  |
| C=C1C(Br)=C(C)C1(O)Br | 37 | -13 | ring closure (ring of 4) |
| Br.C=C=C(Br)C(C)=C=O | 45 | 11 | loss of hydrogen bromide |